Calculated relative energies of isomers, kcal/mol (electronic energies, gas phase; best shapes found; ±0.5 kcal/mol)

| isomer | energy |
|---|---|
| COCC1CCCC1=O | 0.0 |
| COCC1=C(O)CCC1 | 11.4 |
| C=C(COC)C(=O)CC | 15.9 |
| CCCC(=C=O)COC | 22.4 |
| COCC1(C=O)CCC1 | 26.1 |

---

| isomer | energy |
|---|---|
| C=C/C(Cl)=C(\C)O | 0.0 |
| C=C(O)/C(Cl)=C/C | 3.5 |
| CC1CC(O)=C1Cl | 9.9 |

---

| isomer | energy |
|---|---|
| C/N=C/C(N)=C\[C]F | 0.0 |
| C/N=C/C(N)=C/[C]F | 0.2 |
| C/N=C/C1(N)C=C1F | 3.8 |

---

| isomer | energy |
|---|---|
| C[Si](C)(C)C=C=O | 0.0 |
| C#CO[Si](C)(C)C | 13.4 |
| CC(=O)C=[Si](C)C | 25.6 |
| C[Si](C)(C)C#CO | 29.9 |

---

| isomer | energy |
|---|---|
| C[C@]1(F)C=C[C@H](O)C1=O | 0.0 |
| CC1(F)C=COC=C1O | 6.2 |
| C[C@]1(F)C[C@@H](C=O)C1=O | 8.3 |
| C[C@]1(F)C[C@@H]2O[C@@H]2C1=O | 10.3 |
| C[C@]1(F)C[C@@H]2OC2=C1O | 81.0 |

---

| isomer | energy |
|---|---|
| C/C=C(/C)C(=N)NCO | 0.0 |
| C=C(CC)C(=N)NCO | 0.9 |
| C=NC(C)(CC)C(=N)O | 4.6 |
| CCC1(C)C(=N)N1CO | 30.4 |